Calculated reactions, lowest barriers found (gas phase, electronic energies; reactants and products apart; closed-shell steps only)

reaction, reaction energy, barrier (kJ/mol)
COCCOC(C)=O.P -> COCCOC(C)(O)P | +19 ± 3 | 229 ± 3
COCCOC(C)=O.P -> CC(=O)P.COCCO | +53 ± 3 | 268 ± 3
COCCOC(C)=O.P -> COCCOC(C)OP | +5 ± 3 | 302 ± 3
COCCOC(C)=O.P -> CC=O.COCCOP | +48 ± 3 | 309 ± 3
COC(=O)CB(O)O.P -> COC(=O)CB(O)P.O | +110 ± 3 | 244 ± 3
COC(=O)CB(O)O.P -> CO.O=C(P)CB(O)O | +67 ± 3 | 277 ± 3
COC(=O)CB(O)O.P -> COC(CB(O)O)OP | +13 ± 3 | 315 ± 3
CC(=O)OCN(C)C.P -> CN(C)COC(C)(O)P | +21 ± 3 | 243 ± 3
CC(=O)OCN(C)C.P -> CC(=O)P.CN(C)CO | +62 ± 3 | 273 ± 3
CC(=O)OCN(C)C.P -> CC=O.CN(C)COP | +44 ± 3 | 318 ± 3
COC(=O)COC(C)=O.P -> COC(O)(P)COC(C)=O | +15 ± 3 | 240 ± 3
COC(=O)COC(C)=O.P -> COC(=O)COC(C)(O)P | +16 ± 3 | 261 ± 3
COC(=O)COC(C)=O.P -> CC(=O)OCC(=O)P.CO | +63 ± 3 | 270 ± 3
COC(=O)COC(C)=O.P -> CC(=O)P.COC(=O)CO | +50 ± 3 | 283 ± 3
COC(=O)COC(C)=O.P -> COC(COC(C)=O)OP | -5 ± 3 | 286 ± 3
COC(=O)COC(C)=O.P -> COC(=O)COC(C)OP | +1 ± 3 | 309 ± 3
CC(=O)OCF.P -> CC(O)(P)OCF | +14 ± 2 | 223 ± 2
CC(=O)OCF.P -> CC(=O)P.OCF | +57 ± 2 | 247 ± 2
CC(=O)OCF.P -> CC(OP)OCF | -16 ± 2 | 281 ± 2
CC(=O)OCF.P -> CC=O.FCOP | +40 ± 2 | 298 ± 2
COCC(=O)OC.P -> COCC(O)(P)OC | +19 ± 2 | 232 ± 2
COCC(=O)OC.P -> CO.COCC(=O)P | +64 ± 2 | 264 ± 2
COCC(=O)OC.P -> COCC(OC)OP | -9 ± 2 | 294 ± 2
COCC(=O)OC.P -> COCC=O.COP | +47 ± 2 | 305 ± 3
COC(=O)Cc1ccc(C#N)cc1.P -> COC(O)(P)Cc1ccc(C#N)cc1 | +21 ± 4 | 250 ± 4
COC(=O)Cc1ccc(C#N)cc1.P -> COP.N#Cc1ccc(CC=O)cc1 | +49 ± 4 | 299 ± 4
COC(=O)CC1CCC1.P -> COC(O)(P)CC1CCC1 | +35 ± 3 | 233 ± 3
COC(=O)CC1CCC1.P -> CO.O=C(P)CC1CCC1 | +64 ± 3 | 270 ± 3
COC(=O)CC1CCC1.P -> COC(CC1CCC1)OP | +3 ± 3 | 291 ± 3
COC(=O)CC1CCC1.P -> COP.O=CCC1CCC1 | +50 ± 3 | 301 ± 3
COC(=O)CC1CCC1.P -> C.O=C(CC1CCC1)OP | -69 ± 3 | 361 ± 3